Lowest calculated barriers found (electronic energies, gas phase; products apart; closed-shell steps only; ±0.6 kcal/mol)

BC(CS)C(=O)CC
→ BC(CS)/C(O)=C\C: barrier 68.5 kcal/mol, ΔE 11.9 kcal/mol  ([1,3] hydrogen shift)
→ BC(=C=O)CS.CC: barrier 74.1 kcal/mol, ΔE 9.2 kcal/mol  (loss of ethane)
→ BCC(=O)CC.C=S: barrier 79.8 kcal/mol, ΔE 25.1 kcal/mol